Easiest reactions found, calculated (gas phase, electronic energies; reactants and products apart)

Reactions of C#C/C(O)=C\C.COC(O)N=S

| product | barrier (kJ/mol) | reaction energy (kJ/mol) |
|---|---|---|
| C#CC(=O)[C@@H](C)SN[C@@H](O)OC | -10 ± 9 | -191 ± 9 |
| C#C[C@@H](O)[C@@H](C)O[C@H](N=S)OC | 233 ± 9 | -43 ± 9 |

---

Reactions of CC1=CCOC2(CC=C2C)O1

| product | barrier (kJ/mol) | reaction energy (kJ/mol) |
|---|---|---|
| C=CC(C)=O.CC1=CCC1=O | 135 ± 2 | 31 ± 2 |
| C=C/C(C)=C1\OCC=C(C)O1 | 182 ± 2 | -25 ± 2 |
| CC1=C(O/C(C)=C\C=O)CC1 | 356 ± 2 | 25 ± 2 |